Retro-[2+2] cycloaddition: 10 computed examples (gas phase, electronic energies; products apart; closed-shell steps only)

barrier, reaction energy in kcal/mol
B[C@]1(C)CC(=S)[C@H]1Cl>>BC(=C)C.S=C=CCl  37.6 ± 0.6  27.9 ± 0.6
CN1OCC1(C)CC=O>>C/N=C(\C)CC=O.C=O  38.5 ± 2.1  -25.0 ± 0.7
C[C@H]1[C@H](O)[C@H](O)[C@@H]1NO>>C/C=C/NO.O/C=C\O  68.8 ± 2.1  23.9 ± 0.6
CN1CCC1C(C)(C)Br>>C/N=C/C(C)(C)Br.C=C  65.3 ± 2.1  14.7 ± 0.6
N[C@H]1OC[C@@H]1CF>>C=CCF.NC=O  49.1 ± 0.5  -5.3 ± 0.5
S=C1C=NS1>>C#N.S=C=S  33.5 ± 2.2  -33.0 ± 0.4
N[C@H]1OC[C@@H]1CF>>C=O.N/C=C\CF  45.5 ± 0.5  14.4 ± 0.5
C[C@H]1CO[C@@]1(C)Cl>>C=CC.CC(=O)Cl  63.6 ± 0.5  0.4 ± 0.5
C=C1NC(C)C1(C)C>>C=C=C(C)C.CC=N  79.8 ± 2.1  28.2 ± 0.6
CC1(O)CCC1=C=S>>C=C(C)O.C=C=C=S  47.5 ± 2.1  29.5 ± 0.6